Calculated reactions, lowest barriers found (gas phase, no zero-point energy; products apart)

Start: CN1C=NC1(C)CO
* C/N=C/N=C(\C)CO, Ea = 113 ± 2 kJ/mol, reaction energy -45 ± 2 kJ/mol
* C/N=C/N=C(/C)CO, Ea = 113 ± 2 kJ/mol, reaction energy -46 ± 2 kJ/mol
* C#N.C/N=C(\C)CO, Ea = 293 ± 9 kJ/mol, reaction energy -4 ± 2 kJ/mol